Lowest calculated barriers found (gas phase, electronic energies; reactants and products apart; closed-shell steps only; machine-learned potential)

# CC#COC(=O)C#CC
  C=C=C=C(O)OC#CC   Ea = 65.5 ± 0.4 kcal/mol   reaction energy 31.5 ± 0.4 kcal/mol  ([1,5] hydrogen shift)
  C=C=C=C=O.CC#CO   Ea = 68.5 ± 0.4 kcal/mol   reaction energy 36.4 ± 0.4 kcal/mol

---

# CC(C)(F)N1N=C(N)CC1=N
  C=C(C)F.NC1=NN=C(N)C1   Ea = 54.8 ± 0.8 kcal/mol   reaction energy 25.1 ± 0.8 kcal/mol
  CC(C)(F)N1NC(=N)CC1=N   Ea = 57.8 ± 0.8 kcal/mol   reaction energy 9.2 ± 0.8 kcal/mol  ([1,3] hydrogen shift)
  C/C(N)=N\N(C#N)C(C)(C)F   Ea = 97.9 ± 0.8 kcal/mol   reaction energy 12.9 ± 0.8 kcal/mol
  CC(=N)N(N=C=N)C(C)(C)F   Ea = 106.9 ± 0.8 kcal/mol   reaction energy 29.2 ± 0.8 kcal/mol

---

# CC1(O)O[SiH2]1.SC1=CCSC1
  CC(O)O[SiH2]C1=C(S)CSC1   Ea = 40.4 ± 0.8 kcal/mol   reaction energy -50.8 ± 0.8 kcal/mol
  C[C@]1(O[C@H]2CSC[C@@H]2S)O[SiH2]1   Ea = 52.6 ± 0.8 kcal/mol   reaction energy -14.6 ± 0.8 kcal/mol  (addition)

---

# C=NC1CC1=C.NC#CSCS
  C=N[C@H]1C[C@H]1CC(=C=N)SCS   Ea = 22.8 ± 0.8 kcal/mol   reaction energy -47.8 ± 0.8 kcal/mol  (addition)
  C=N[C@H]1C[C@@]1(C)SCSC#CN   Ea = 51.4 ± 2.2 kcal/mol   reaction energy -35.5 ± 0.8 kcal/mol  (addition)
  C=N[C@H]1C[C@@H]1CSCSC#CN   Ea = 61.6 ± 0.8 kcal/mol   reaction energy -36.4 ± 0.8 kcal/mol  (addition)